Isomers by computed energy, kcal/mol (gas phase, electronic energies; best shapes found; from a machine-learned potential, ±0.6 kcal/mol)

CNNC1(O)CC=CC1=N < CNNC1=CC=CC1(N)O < CNNC1(O)C=CC=C1N < CNNC1C=CC(N)=C1O
0.0, 7.8, 9.0, 10.2

CNC1CNC(=N)C1 < CNC1C=C(N)NC1 < C/N=C/C=C(/N)NC < CNC1C=C([NH-])[NH2+]C1 < C=[NH+][C-](N)/C=C\NC < CNC1C=C([NH3+])[N-]C1
0.0, 9.7, 15.3, 44.8, 46.3, 61.0

CCC(=N)C(C)(N)CC < C/C=C(\N)C(C)(N)CC < CC[C@@]1(N)C[C@@]1(N)CC
0.0, 2.2, 13.6

N#C[C@@H]1COC[C@H]1N < NC1=NCOCC=C1 < C=N/C=C/C(N)C=O < C=C=NCOCC=N < NC1C=C=NCOC1 < C#CN1COCC1N < C#CNCOCC=N < [CH2-][OH+]CN=C=CC=N
0.0, 6.9, 22.1, 42.1, 42.4, 44.2, 57.0, 121.5